Calculated reactions, lowest barriers found (gas phase, no zero-point energy; reactants and products apart; closed-shell steps only; from a machine-learned potential)

reaction, barrier, reaction energy (kcal/mol)
CO[Si@@](C)(F)[C@@]1(C(C)C)CN1 -> CCC.CO[Si](C)(F)C1=NC1 | 89.5 ± 2.2 | 27.2 ± 0.8
N=C1CC1CCSN -> C=C(N)/C=C/CSN | 51.2 ± 2.1 | -22.9 ± 0.6
N=C1CC1CCSN -> N=C1CCCCSN1 | 51.2 ± 0.8 | -43.9 ± 0.6
N=C1CC1CCSN -> CC(C#N)CCSN | 74.9 ± 0.6 | -39.9 ± 0.6
N=C1CC1CCSN -> C=C(C=N)CCSN | 81.2 ± 0.6 | -22.2 ± 0.6
Fc1ccc(C2CSCS2)cc1 -> Fc1ccc(/C=C\SCS)cc1 | 67.9 ± 2.2 | 16.4 ± 0.8
Fc1ccc(C2CSCS2)cc1 -> C=C(SCS)c1ccc(F)cc1 | 75.1 ± 0.8 | 15.4 ± 0.8
Fc1ccc(C2CSCS2)cc1 -> CSC(C=S)c1ccc(F)cc1 | 80.7 ± 2.2 | 16.0 ± 0.8
Fc1ccc(C2CSCS2)cc1 -> FC1=CC=C2C3C[S+]([CH-]S3)C2C1 | 90.8 ± 0.9 | 69.7 ± 0.9
CS[C@@H]1CCCC[C@H]1C -> CC1C=CCCC1.CS | 75.3 ± 0.7 | 22.9 ± 0.6
CS[C@@H]1CCCC[C@H]1C -> C.CC1=C(S)CCCC1 | 84.2 ± 2.1 | 14.3 ± 0.6
COC[C@@H]1CN[C@H](N)C1 -> COCC(CN)CC=N | 54.9 ± 0.6 | 10.6 ± 0.6
COC[C@@H]1CN[C@H](N)C1 -> COCC1CC=NC1.N | 60.6 ± 0.6 | 8.5 ± 0.6
COC[C@@H]1CN[C@H](N)C1 -> COCC1C=CNC1.N | 72.0 ± 0.6 | 14.5 ± 0.6
COC[C@@H]1CN[C@H](N)C1 -> COCC(C=N)C[CH-][NH3+] | 88.9 ± 0.6 | 68.9 ± 0.6
COC[C@@H]1CN[C@H](N)C1 -> COCC(C)CNC=N | 90.7 ± 0.6 | -0.1 ± 0.6
C#CCCONS -> C#CCCO.N=S | 39.3 ± 0.5 | -2.9 ± 2.1
N#CC1(O)CC1.SC1=CON1Cl -> N=C(SC1=CON1Cl)C1(O)CC1 | 36.6 ± 0.8 | -11.2 ± 0.8
N#CC1(O)CC1.SC1=CON1Cl -> N#CC1(O[C@@H]2ON(Cl)[C@H]2S)CC1 | 44.9 ± 0.9 | -24.1 ± 0.8
CC=C=C(N)S.Cc1nc(=O)os1 -> C/C=C(\C(N)=S)C1(O)N=C(C)SO1 | 14.9 ± 0.9 | -33.4 ± 0.9
CC=C=C(N)S.Cc1nc(=O)os1 -> CC=C=C(N)SC1(C)NC(=O)OS1 | 27.8 ± 0.9 | -13.4 ± 0.9
CC=C=C(N)S.Cc1nc(=O)os1 -> CC=C=C(N)SC1(O)N=C(C)SO1 | 34.0 ± 0.9 | 0.5 ± 0.9
CC=C=C(N)S.Cc1nc(=O)os1 -> CC=C=C(S)NC1(C)NC(=O)OS1 | 37.7 ± 0.9 | -9.5 ± 0.9
CC=C=C(N)S.Cc1nc(=O)os1 -> CC#C[C@@](N)(S)[C@@]1(O)N=C(C)SO1 | 47.3 ± 0.9 | -0.4 ± 0.9